Calculated reaction energies (electronic energies, gas phase; products apart; machine-learned potential, ±0.7 kcal/mol)

reactant: C[C@:1]12C=C(CO1)[CH2:2][NH:3][C@@H:4]2Cl
product: C[C:1]1=CC(=[CH2:2])CO1.Cl[CH:4]=[NH:3]
bonds: broken C1-C4, C2-N3
reaction energy: -29 kcal/mol

reactant: C[C@@:1]12[CH:2]=C(CN[C@@H:3]1Cl)[CH2:4][O:5]2
product: C[C:1]([C@@H:2]1C(=[CH2:4])CN[C@@H:3]1Cl)=[O:5]
bonds: broken C1-C3, C4-O5; formed C2-C3
reaction energy: -55 kcal/mol